Substitution at oxygen: 10 computed examples (gas phase, electronic energies; relative to separate molecules; closed-shell steps only; ±0.7 kcal/mol)

(barrier; kcal/mol)
C=[N+](C)[O-].FC(F)(F)C1CS1>>C=NC.O=S1CC1C(F)(F)F  49.3
C1CS1.C=[O+][O-]>>C=O.O=S1CC1  9.4
C=[N+](C)[O-].FC(F)C1CS1>>C=NC.O=S1CC1C(F)F  52.2
C1CS1.C=[N+](C)[O-]>>C=NC.O=S1CC1  48.0
C#[N+][O-].COCC1CS1>>C#N.C[O+]([O-])CC1CS1  61.4
C=[N+](C)[O-].OB(O)C1CS1>>C=NC.O=S1CC1B(O)O  54.1
C=[O+][O-].N#CC1CS1>>C=O.N#CC1CS1=O  10.7
C#CC1CS1.C=[N+](C)[O-]>>C#CC1CS1=O.C=NC  47.2
C#[N+][O-].FCC1CS1>>C#N.O=S1CC1CF  49.4
C=[N+](C)[O-].CS(=O)(=O)C1CS1>>C=NC.CS(=O)(=O)C1CS1=O  46.5